[1,4] shift of a group, calculated (gas phase, electronic energies; closed-shell steps only; from a machine-learned potential)

barrier, reaction energy in kcal/mol
CC(=O)/C=C(\[O-])CC1CC1>>CC(=O)C1CC[CH-]CC1=O  71.5 ± 2.0  28.3 ± 0.5
CSSC=N>>CNC=S=S  64.5 ± 2.0  1.7 ± 0.4
O=C(/C=C/CF)OCB(O)O>>C=[O+][C-](/C=C/CF)OB(O)O  51.2 ± 0.8  43.0 ± 0.8
F/C(=N\S)C(S)Br>>F/C(=C\S)[N-][SH+]Br  44.1 ± 2.1  24.3 ± 0.5
C=C/C(=C/S)OF>>[O-]/C(C=[SH+])=C\CF  11.2 ± 2.1  -49.0 ± 2.1
C=CNSNC>>CNC/C=[NH+]\[S-]  64.0 ± 2.1  4.1 ± 0.4
CO/C(C)=N\N>>C[NH2+]/N=C(/C)[O-]  52.1 ± 2.0  -5.7 ± 0.4